Lowest calculated barriers found (gas phase, no zero-point energy; products apart; from a machine-learned potential)

# C=C(C)/C(O)=C/C(=O)CCO
1. C=C(C)C(=O)/C=C(\O)CCO; barrier 6.2 ± 0.4 kcal/mol; ΔE = 2.8 ± 0.4 kcal/mol  ([1,5] hydrogen shift)
2. CC1=C(O)C(C(=O)CCO)C1; barrier 53.9 ± 0.5 kcal/mol; ΔE = 20.3 ± 0.5 kcal/mol  (ring closure (ring of 4))
3. C=C(C)/C(O)=C/C(C)=O.C=O; barrier 94.9 ± 0.5 kcal/mol; ΔE = 20.6 ± 0.4 kcal/mol  (loss of formaldehyde)
4. C=CC.O=C=CC(=O)CCO; barrier 104.7 ± 0.5 kcal/mol; ΔE = 32.7 ± 0.4 kcal/mol  (loss of propene)

# O=CCC(=O)/C=C\O
1. O=C/C=C(\O)CC=O; barrier 4.1 ± 0.3 kcal/mol; ΔE = 0.7 ± 0.3 kcal/mol  ([1,5] hydrogen shift)
2. O=C/C=C(O)/C=C\O; barrier 58.1 ± 0.3 kcal/mol; ΔE = -1.6 ± 0.3 kcal/mol  ([1,3] hydrogen shift)
3. O=C(/C=C\O)/C=C/O; barrier 60.9 ± 0.3 kcal/mol; ΔE = 2.2 ± 0.3 kcal/mol  ([1,3] hydrogen shift)
4. O=CC1OCCC1=O; barrier 70.2 ± 0.3 kcal/mol; ΔE = 7.8 ± 0.3 kcal/mol
5. O=C1CC(=O)C1CO; barrier 70.8 ± 2.0 kcal/mol; ΔE = 14.7 ± 0.3 kcal/mol
6. O=CCC(O)=C=CO; barrier 78.2 ± 0.3 kcal/mol; ΔE = 36.6 ± 0.3 kcal/mol  ([1,3] hydrogen shift)